Computed reactions, easiest found (gas phase, electronic energies; relative to separate molecules; products apart, ions in contact; closed-shell steps only)

# ClCC1C=CC=C1
  ClCC1=CC=CC1   barrier 28.6 ± 0.5 kcal/mol, ΔE -2.0 ± 0.5 kcal/mol
  C=C1C=CC=C1.Cl   barrier 56.9 ± 0.5 kcal/mol, ΔE 12.9 ± 0.5 kcal/mol
  Cl[C@H]1[C@@H]2C=CC[C@H]12   barrier 72.6 ± 0.5 kcal/mol, ΔE 10.4 ± 0.5 kcal/mol

# C=C1N(C)C1(C)CC
  CCC1(C)C/C1=N\C   barrier 37.4 ± 2.1 kcal/mol, ΔE -5.3 ± 0.6 kcal/mol
  C=C(NC)/C(C)=C\C   barrier 49.0 ± 2.1 kcal/mol, ΔE -22.4 ± 0.6 kcal/mol
  C=C(CC)C(=C)NC   barrier 49.1 ± 0.6 kcal/mol, ΔE -22.3 ± 0.6 kcal/mol
  C=CC(C)(CC)N=C   barrier 63.7 ± 0.6 kcal/mol, ΔE -17.8 ± 0.6 kcal/mol

# CN(C)CC(=O)N=[N+]=[N-].CP(C)C
  CN(C)CC1=NN=NP(C)(C)(C)O1   barrier 19.1 ± 0.9 kcal/mol, ΔE 3.1 ± 0.9 kcal/mol

# CC(C)C1(C)OC(F)(F)O1
  CC(=O)C(C)C.O=C(F)F   barrier 37.2 ± 0.7 kcal/mol, ΔE 1.9 ± 0.7 kcal/mol

# CO[C@H](NO)[C@@H]1CCNC=N1
  COC(=N)C1CCNC=N1.O   barrier 67.1 ± 0.8 kcal/mol, ΔE -37.2 ± 0.8 kcal/mol

# C=C/C=C/OC.CC(=O)N=[N+]=[N-]
  CO/C=C/C1CN(C(C)=O)N=N1   barrier 23.9 ± 0.8 kcal/mol, ΔE -24.2 ± 0.8 kcal/mol

# C#CCn1ccnn1
  C=C=CC1C=NN=N1   barrier 58.1 ± 0.6 kcal/mol, ΔE 18.3 ± 0.6 kcal/mol
  C#CCn1nccn1   barrier 62.3 ± 0.6 kcal/mol, ΔE -4.1 ± 0.6 kcal/mol
  C=C=Cn1ccnn1   barrier 62.3 ± 0.7 kcal/mol, ΔE -2.5 ± 0.6 kcal/mol
  C#CCC1C=NN=N1   barrier 66.2 ± 0.6 kcal/mol, ΔE 17.9 ± 0.6 kcal/mol
  C#CCNC#C.N#N   barrier 92.6 ± 0.6 kcal/mol, ΔE 3.5 ± 0.6 kcal/mol
  C#C/C=[N+]1/CC=N[N-]1   barrier 102.9 ± 2.1 kcal/mol, ΔE 40.6 ± 0.6 kcal/mol
  C1=CC2CN(C=1)N=N2   barrier 107.0 ± 0.7 kcal/mol, ΔE 57.0 ± 0.6 kcal/mol

# CS.N#CCC(=O)N=[N+]=[N-]
  CS[N+](=[N-])/N=C(\O)CC#N   barrier 27.2 ± 0.7 kcal/mol, ΔE 22.2 ± 0.7 kcal/mol
  CSC(O)(CC#N)N=[N+]=[N-]   barrier 36.8 ± 0.7 kcal/mol, ΔE -2.5 ± 0.7 kcal/mol
  CN=[N+]=NC(=O)CC#N.[SH-]   barrier 76.4 ± 2.1 kcal/mol, ΔE 63.8 ± 2.1 kcal/mol

# CC=C=C1COC=N1
  C/C=C1\C\C1=N/C=O   barrier 49.6 ± 0.6 kcal/mol, ΔE 19.4 ± 0.6 kcal/mol
  C/C=C1/C/C1=N\C=O   barrier 49.9 ± 0.6 kcal/mol, ΔE 19.3 ± 0.6 kcal/mol
  CC=C=C1CN1C=O   barrier 62.6 ± 0.6 kcal/mol, ΔE 28.5 ± 0.6 kcal/mol
  C=C/C=C1/COC=N1   barrier 68.8 ± 0.6 kcal/mol, ΔE -17.1 ± 0.6 kcal/mol
  CC=C=C1CO[C]N1   barrier 72.8 ± 0.6 kcal/mol, ΔE 26.6 ± 0.6 kcal/mol
  C.C#Cc1cocn1   barrier 88.2 ± 0.6 kcal/mol, ΔE 8.4 ± 0.6 kcal/mol
  C=C1C=C(C)N1C=O   barrier 121.2 ± 0.6 kcal/mol, ΔE -3.3 ± 0.6 kcal/mol

# CC(C)[C@]1(C)NN2C[C@]21C=O
  CC(C)C1(C)[NH+]=NC/C1=C/[O-]   barrier 23.6 ± 2.1 kcal/mol, ΔE 7.3 ± 2.1 kcal/mol
  CC(C)C1(C)[NH+]=NC/C1=C\[O-]   barrier 24.4 ± 2.1 kcal/mol, ΔE 9.0 ± 2.2 kcal/mol
  C/C(=C(\C=O)CN=N)C(C)C   barrier 47.8 ± 2.1 kcal/mol, ΔE -18.7 ± 0.8 kcal/mol
  C/C(=[NH+]/N1C/C1=C\[O-])C(C)C   barrier 60.8 ± 0.8 kcal/mol, ΔE 42.7 ± 0.8 kcal/mol
  C=C(NN1C/C1=C\O)C(C)C   barrier 75.0 ± 0.8 kcal/mol, ΔE 19.9 ± 0.8 kcal/mol

# CON1CC1F.NC(=S)Cl
  CO[N+]1(C(N)=S)CC1F.[Cl-]   barrier 28.4 ± 0.7 kcal/mol, ΔE 10.4 ± 0.7 kcal/mol

# C=C=CNN
  C=C[CH-][NH+]=N   barrier 32.9 ± 0.3 kcal/mol, ΔE -5.8 ± 0.4 kcal/mol
  C=C/C=N/N   barrier 50.0 ± 0.3 kcal/mol, ΔE -25.5 ± 0.3 kcal/mol
  C=C=[C-]N[NH3+]   barrier 65.8 ± 0.3 kcal/mol, ΔE 64.8 ± 0.4 kcal/mol
  C#CC=N.N   barrier 66.2 ± 0.3 kcal/mol, ΔE -8.1 ± 0.3 kcal/mol